Easiest reactions found, calculated (gas phase, no zero-point energy; relative to the pair in contact; products in contact; closed-shell steps only; machine-learned potential, ±0.6 kcal/mol)

{"reactant": "N=C=NCC(=O)O.[Br-]", "reactions_kcal_mol": [{"product": "N=C=N.O=C([O-])CBr", "reaction_energy": 12, "barrier": 71}, {"product": "N=C=NCBr.O=[C-]O", "reaction_energy": 71, "barrier": 76, "type": "substitution at carbon"}]}

{"reactant": "CC(=O)NCN=C=N.[Br-]", "reactions_kcal_mol": [{"product": "CC(=O)NCBr.N#C[NH-]", "reaction_energy": 21, "barrier": 44, "type": "substitution at carbon"}]}

{"reactant": "N=C=NCCC(=O)O.[Br-]", "reactions_kcal_mol": [{"product": "N#C[NH-].O=C(O)CCBr", "reaction_energy": 36, "barrier": 75, "type": "substitution at carbon"}, {"product": "N=C=N.O=C([O-])CCBr", "reaction_energy": 23, "barrier": 83}]}

{"reactant": "N#CCN=C=N.[Br-]", "reactions_kcal_mol": [{"product": "N#CC/N=C(\\[NH-])Br", "reaction_energy": 16, "barrier": 19, "type": "addition"}, {"product": "N#CCBr.N#C[NH-]", "reaction_energy": 23, "barrier": 34, "type": "substitution at carbon"}, {"product": "N#C/C=N/C#N.[Br-].[H][H]", "reaction_energy": 26, "barrier": 48, "type": "loss of hydrogen"}, {"product": "C=NC(=N)Br.[C-]#N", "reaction_energy": 48, "barrier": 48}]}

{"reactant": "CP(C)CN=C=N.[Br-]", "reactions_kcal_mol": [{"product": "CP(C)CNC#N.[Br-]", "reaction_energy": -11, "barrier": 27, "type": "hydrogen shift, carried by another molecule"}, {"product": "CP(C)CBr.N#C[NH-]", "reaction_energy": 23, "barrier": 37, "type": "substitution at carbon"}, {"product": "C=N[C-]=N.CP(C)Br", "reaction_energy": 63, "barrier": 80, "type": "substitution at phosphorus"}]}

{"reactant": "C=C(C)CN=C=N.[Br-]", "reactions_kcal_mol": [{"product": "C=C(C)CBr.N#C[NH-]", "reaction_energy": 26, "barrier": 37, "type": "substitution at carbon"}]}